Lowest calculated barriers found (electronic energies, gas phase; products apart; closed-shell steps only)

C=C(CC)NC#CC
→ CCC1=[NH+][C-]=C(C)C1: reaction energy 12.1 ± 0.6 kcal/mol   activation energy 41.3 ± 0.6 kcal/mol  (ring closure (ring of 5))
→ C=C1N[C][C@@H](C)[C@H]1C: reaction energy -1.9 ± 0.6 kcal/mol   activation energy 58.3 ± 0.6 kcal/mol
→ CCC1=NC=C(C)C1: reaction energy -40.6 ± 0.6 kcal/mol   activation energy 71.7 ± 0.6 kcal/mol

* * *

CCSC1N=C2C(Br)=CP21
→ CCS/C=N\C1=PC=C1Br: reaction energy -16.4 ± 0.7 kcal/mol   activation energy 5.7 ± 0.7 kcal/mol  (ring opening)
→ CCS/C=N/C1=PC=C1Br: reaction energy -21.5 ± 2.1 kcal/mol   activation energy 11.4 ± 0.7 kcal/mol  (ring opening)
→ CCS/C=P\C=C(\Br)C#N: reaction energy -51.6 ± 0.7 kcal/mol   activation energy 18.6 ± 0.7 kcal/mol
→ CCS/C=P/C=C(/Br)C#N: reaction energy -50.2 ± 0.7 kcal/mol   activation energy 19.8 ± 0.7 kcal/mol
→ CCSC1N=C=C(Br)C=P1: reaction energy -14.9 ± 0.7 kcal/mol   activation energy 21.3 ± 0.7 kcal/mol  (ring opening)
→ CCSC1C(Br)=C2N=CP21: reaction energy 3.4 ± 0.7 kcal/mol   activation energy 31.6 ± 0.8 kcal/mol  ([1,5] shift of a group)
→ CCSC1=NC2=C(Br)CP12: reaction energy -4.7 ± 0.7 kcal/mol   activation energy 36.2 ± 0.7 kcal/mol  ([1,5] hydrogen shift)

* * *

C[C@@H]1O[C@](F)(Cl)[C@@H]1O
→ CC(C=O)O[C]F.Cl: reaction energy 44.3 ± 0.6 kcal/mol   activation energy 49.3 ± 0.6 kcal/mol  (loss of hydrogen chloride)
→ C/C=C\O.O=C(F)Cl: reaction energy 2.8 ± 0.6 kcal/mol   activation energy 50.1 ± 0.6 kcal/mol  (retro-[2+2] cycloaddition)
→ CC1OC(Cl)=C1O.F: reaction energy 30.3 ± 0.6 kcal/mol   activation energy 65.2 ± 0.6 kcal/mol  (loss of hydrogen fluoride)

* * *

N#CC12CPN(CN1N)C2
→ N=C1NN2CN3CC12CP3: reaction energy 22.5 ± 0.7 kcal/mol   activation energy 93.0 ± 0.7 kcal/mol